Computed activation energies (gas phase, electronic energies; closed-shell steps only; ±0.02 eV)

From C[C@H]1C[C@H](N)O[SiH2]1
* CC(CC=N)[SiH2]O, barrier 1.95 eV
* CC(/C=C/N)[SiH2]O, barrier 2.43 eV
* CC([SiH3])CC(N)=O, barrier 2.74 eV
* CC1C=CO[SiH2]1.N, barrier 3.11 eV
* CC(=[SiH2])CC(N)O, barrier 3.62 eV
* CC(C)[SiH2]OC=N, barrier 4.26 eV


From CCC(OC)C(=N)N(C)N
* CCC(C#N)OC.CNN, barrier 2.92 eV
* CC/C(OC)=C(/[NH-])[NH+](C)N, barrier 3.16 eV
* C=NC(=N)C(CC)OC.N, barrier 3.24 eV


From C/C(N)=N\C(C)(Cl)C(=O)O
* C=C(N)/N=C(/C)C(=O)O.Cl, barrier 1.18 eV